Calculated reaction energies (gas phase, no zero-point energy; relative to separate molecules; ±0.7 kcal/mol)

ClC1=[CH:3]C[N:4]=N1.N#C[C:2](CN)=[CH2:1] → N#C[C@@:2]1(CN)[CH2:1][N:4]2C[C@@H:3]1C(Cl)=N2 ([4+2] cycloaddition): formed C1-N4, C2-C3; ΔE = -23 kcal/mol

ClC1=[CH:3]C[N:4]=N1.N#C[C:2](CN)=[CH2:1] → N#C[C@:2]1(CN)[CH2:1][C@H:3]2C[N:4]1N=C2Cl ([4+2] cycloaddition): formed C1-C3, C2-N4; ΔE = -20 kcal/mol

ClC1=[CH:3]C[N:4]=N1.N#C[C:2](CN)=[CH2:1] → N#C[C@@:2]1(CN)[CH2:1][N:4]2C[C@H:3]1C(Cl)=N2 ([4+2] cycloaddition): formed C1-N4, C2-C3; ΔE = -22 kcal/mol

ClC1=C[CH2:3]N=[N:4]1.N#C[C:2](CN)=[CH2:1] → N#C[CH:2](CN)[CH2:1][n:4]1n[cH:3]cc1Cl (addition): broken C3-H5; formed C1-N4, C2-H5; ΔE = -48 kcal/mol

* * *

CC1C=C/C(=[N:1]\C)[NH:2]C1 → CC1C=CC([NH:1]C)=[N:2]C1 ([1,3] hydrogen shift): broken N2-H3; formed N1-H3; ΔE = -2 kcal/mol

C/N=C1\C=C[CH:1](C)C[NH:2]1 → C[N-]C1=CC=[C:1](C)C[NH2+:2]1 (hydrogen shift): broken C1-H3; formed N2-H3; ΔE = 36 kcal/mol

C/[N:1]=C1\C=C[CH:2](C)CN1 → C[NH:1]C1=CC=[C:2](C)CN1 ([1,5] hydrogen shift): broken C2-H3; formed N1-H3; ΔE = 4 kcal/mol

CC1CN/C(=N/[CH3:1])C=[CH:2]1 → CC1CNC(N=[CH2:1])=C[CH2:2]1 ([1,5] hydrogen shift): broken C1-H3; formed C2-H3; ΔE = 7 kcal/mol

C/N=[C:1]1\[CH:2]=CC(C)C[NH:3]1 → CN=[C:1]=[N:3]CC(C)C=[CH2:2] (rearrangement): broken C1-C2, N3-H4; formed C2-H4; ΔE = 22 kcal/mol